Computed reactions, easiest found (gas phase, no zero-point energy; reactants and products apart; closed-shell steps only)

# C=C=CCl.C=CC(=C)OC
  C=C1CC=C(OC)CC1Cl   Ea = 88 ± 3 kJ/mol; ΔE -253 ± 3 kJ/mol
  COC1=CCC/C(=C\Cl)C1   Ea = 94 ± 3 kJ/mol; ΔE -251 ± 3 kJ/mol
  C#C[C@H](Cl)[C@H](C)C(=C)OC   Ea = 144 ± 3 kJ/mol; ΔE -100 ± 3 kJ/mol

* * *

# CC1=C(N)C(N)(N)CC1
  CC1=CCC(N)=C1N.N   Ea = 275 ± 3 kJ/mol; ΔE +70 ± 3 kJ/mol
  C[C@H]1CC[C@]2(N)N[C@]12N   Ea = 288 ± 3 kJ/mol; ΔE +65 ± 3 kJ/mol

* * *

# C=C=CC(C)=O.Oc1ccccc1
  C=C1[C@H]2C=C[C@H](C=C2O)[C@H]1C(C)=O   Ea = 130 ± 3 kJ/mol; ΔE -28 ± 2 kJ/mol
  C=C[C@H](C(C)=O)[C@@H]1C=CC=CC1=O   Ea = 163 ± 2 kJ/mol; ΔE -61 ± 2 kJ/mol
  C=C[C@H](C(C)=O)[C@H]1C=CC=CC1=O   Ea = 167 ± 2 kJ/mol; ΔE -57 ± 2 kJ/mol
  C#C[C@H](C(C)=O)[C@H]1C=C(O)C=CC1   Ea = 234 ± 2 kJ/mol; ΔE +62 ± 2 kJ/mol

* * *

# C=C/C=C/OC.C=C=CC(C)=O
  C=C1CC=C[C@H](OC)[C@@H]1C(C)=O   Ea = 74 ± 2 kJ/mol; ΔE -197 ± 2 kJ/mol
  C=C1CC=C[C@H](OC)[C@H]1C(C)=O   Ea = 80 ± 2 kJ/mol; ΔE -205 ± 2 kJ/mol
  C=C1[C@H](C(C)=O)CC=C[C@H]1OC   Ea = 93 ± 2 kJ/mol; ΔE -204 ± 2 kJ/mol

* * *

# CP(C)C(O)CS(C)(=O)=O
  C=S(C)(=O)O.CP(C)C=O   Ea = 241 ± 3 kJ/mol; ΔE +266 ± 3 kJ/mol
  CP(C)C(O)C=S(C)(=O)O   Ea = 266 ± 3 kJ/mol; ΔE +197 ± 3 kJ/mol
  C=S(=O)(O)CC(O)P(C)C   Ea = 272 ± 3 kJ/mol; ΔE +193 ± 3 kJ/mol
  CP1CS(C)(=O)(O)CC1O   Ea = 326 ± 3 kJ/mol; ΔE +262 ± 3 kJ/mol
  C=S(C)(=O)OC(O)P(C)C   Ea = 357 ± 3 kJ/mol; ΔE +216 ± 3 kJ/mol
  COC(CS(=O)O)P(C)C   Ea = 407 ± 3 kJ/mol; ΔE +80 ± 3 kJ/mol

* * *

# CC(=O)C(O)CS
  C/C(O)=C/O.C=S   Ea = 182 ± 2 kJ/mol; ΔE +162 ± 2 kJ/mol
  C[C@]1(O)SC[C@H]1O   Ea = 185 ± 2 kJ/mol; ΔE +29 ± 2 kJ/mol
  C/C(O)=C(\O)CS   Ea = 297 ± 2 kJ/mol; ΔE +45 ± 2 kJ/mol
  C=C(O)C(O)CS   Ea = 309 ± 2 kJ/mol; ΔE +45 ± 2 kJ/mol
  CC(=O)C(S)CO   Ea = 313 ± 2 kJ/mol; ΔE +2 ± 2 kJ/mol
  C.O=C1SCC1O   Ea = 336 ± 2 kJ/mol; ΔE +49 ± 2 kJ/mol
  CC(=O)C(C)(O)S   Ea = 339 ± 9 kJ/mol; ΔE -15 ± 2 kJ/mol
  CC(=O)C=O.CS   Ea = 397 ± 2 kJ/mol; ΔE +86 ± 2 kJ/mol
  CC=O.O=CCS   Ea = 425 ± 2 kJ/mol; ΔE +92 ± 2 kJ/mol
  C=S.CC(=O)CO   Ea = 457 ± 2 kJ/mol; ΔE +121 ± 2 kJ/mol

* * *

# C=C=CC1CO1.O
  C=C=CC(O)CO   Ea = 218 ± 1 kJ/mol; ΔE -106 ± 1 kJ/mol
  C=C(O)CC1CO1   Ea = 221 ± 1 kJ/mol; ΔE -131 ± 1 kJ/mol
  C/C(O)=C/C1CO1   Ea = 224 ± 1 kJ/mol; ΔE -147 ± 1 kJ/mol
  OC/C=C\C1CO1   Ea = 243 ± 1 kJ/mol; ΔE -89 ± 1 kJ/mol

* * *

# FC#CC12[CH-][S+]1O2.Nc1ncsc(=O)n1
  N=c1ncsc(=O)n1/C(F)=C/C12[CH-][S+]1O2   Ea = 70 ± 4 kJ/mol; ΔE -179 ± 4 kJ/mol
  N[C@]12N=CSC(=N1)O[C@]1(C#CF)OS[C@H]21   Ea = 248 ± 4 kJ/mol; ΔE +172 ± 4 kJ/mol

* * *

# C=C=CC=O.F
  C=C(F)/C=C\O   Ea = 80 ± 2 kJ/mol; ΔE -85 ± 2 kJ/mol
  C=C(F)CC=O   Ea = 199 ± 2 kJ/mol; ΔE -91 ± 2 kJ/mol
  C/C(F)=C\C=O   Ea = 208 ± 2 kJ/mol; ΔE -115 ± 2 kJ/mol
  O=C/C=C\CF   Ea = 225 ± 2 kJ/mol; ΔE -84 ± 2 kJ/mol
  C=CC(F)C=O   Ea = 242 ± 2 kJ/mol; ΔE -73 ± 2 kJ/mol

* * *

# C=C=CCCO.C=COC
  COCCCC#CCCO   Ea = 154 ± 2 kJ/mol; ΔE -93 ± 2 kJ/mol
  COC(C)CC#CCCO   Ea = 158 ± 2 kJ/mol; ΔE -112 ± 2 kJ/mol
  C=C(/C=C/CO)C(C)OC   Ea = 166 ± 2 kJ/mol; ΔE -150 ± 2 kJ/mol

* * *

# BC.C=C=COC(C)=O
  BC/C(C)=C\OC(C)=O   Ea = 57 ± 3 kJ/mol; ΔE -176 ± 3 kJ/mol

* * *

# C#[N+][O-].C=C=CCO
  C=C1C=NOC1CO   Ea = 58 ± 2 kJ/mol; ΔE -260 ± 2 kJ/mol
  OC/C=C1\CC=NO1   Ea = 61 ± 2 kJ/mol; ΔE -251 ± 2 kJ/mol
  OC/C=C1/CC=NO1   Ea = 63 ± 2 kJ/mol; ΔE -252 ± 2 kJ/mol
  C=C1ON=CC1CO   Ea = 63 ± 2 kJ/mol; ΔE -256 ± 2 kJ/mol
  C=[N+]([O-])CC#CCO   Ea = 183 ± 2 kJ/mol; ΔE -73 ± 2 kJ/mol